Computed reactant, transition state and product (gas phase, no zero-point energy; machine-learned potential, ±1.2 kcal/mol)

[SiH3]C1OCOO1 → C=O.O=CO[SiH3] (loss of formaldehyde)

Reactant (Å):
C -0.71 0.97 -1.50
O 0.48 0.40 -1.99
O 1.13 0.09 -0.70
C 0.07 -0.58 -0.07
O -1.08 0.19 -0.38
Si 0.38 -0.60 1.80
H -0.55 2.00 -1.19
H -1.44 0.88 -2.30
H -0.04 -1.58 -0.52
H 0.45 0.79 2.27
H -0.76 -1.31 2.42
H 1.63 -1.33 2.08

Transition state (Å), 23.7 kcal/mol above it:
C -0.72 0.72 -1.77
O -0.43 0.13 -2.94
O 1.22 0.28 0.11
C 0.26 -0.59 -0.07
O -0.91 -0.19 -0.69
Si 0.32 -0.38 1.90
H 0.12 1.41 -1.55
H -1.64 1.31 -1.85
H 0.52 -1.63 -0.32
H 0.20 1.02 2.32
H -0.88 -1.11 2.37
H 1.52 -1.06 2.39

Product (Å), at -88.4 kcal/mol:
C -1.48 0.39 -2.74
O -0.58 -0.36 -3.04
O 1.22 -0.73 0.88
C 0.31 -0.45 -0.05
O -0.64 0.26 0.14
Si 1.02 -0.06 2.42
H -1.29 1.39 -2.33
H -2.53 0.10 -2.87
H 0.53 -0.93 -1.01
H 1.07 1.40 2.34
H -0.24 -0.52 3.01
H 2.18 -0.58 3.16

Bond lengths, start to saddle to product (Å; atoms in order): C1-O5 1.42, 1.42, 3.00; O2-O3 1.47, 3.47, 4.33; C4-Si6 1.90, 1.98, 2.60; O3-Si6 2.71, 2.11, 1.69